Calculated reactions, lowest barriers found (electronic energies, gas phase; relative to separate molecules; from a machine-learned potential, ±0.8 kcal/mol)

reaction, reaction energy, barrier (kcal/mol)
CC(F)C(O)=S.O=C(O)OCS -> C[C@@H](F)[C@@](O)(S)OC(=O)OCS | -2.7 | 14.9
CC(F)C(O)=S.O=C(O)OCS -> CC(F)C(=O)SC(O)(O)OCS | +5.8 | 16.6
CC(F)C(O)=S.O=C(O)OCS -> C[C@@H](F)[C@@](O)(S)SCOC(=O)O | -6.0 | 31.0
CC(F)C(O)=S.O=C(O)OCS -> CC(F)C(=S)OC(O)(O)OCS | +14.6 | 34.2
CC(F)C(O)=S.O=C(O)OCS -> C[C@@H](F)[C@@H](O)SOC(=O)OCS | +13.7 | 54.5